Computed reactions, easiest found (gas phase, no zero-point energy; relative to the pair in contact; products in contact; ±0.5 kcal/mol)

**C[S-].NCCCCl**
1. CSCCCN.[Cl-]; activation energy 7 kcal/mol, ΔE = -33 kcal/mol